Isomers by computed energy, kcal/mol (electronic energies, gas phase; best shapes found; machine-learned potential, ±0.6 kcal/mol)

| isomer | energy |
|---|---|
| CC1=C/C(=N/O)C1(C)Cl | 0 |
| C[C@]1(Cl)/C(=N/O)[C@H]2C[C@H]21 | 8 |
| C/C=C\C(N=O)=C(/C)Cl | 11 |
| C/C=C/C(N=O)=C(/C)Cl | 12 |
| C=C(Cl)C(C)C=C=NO | 15 |
| C[C@@H]1C=C(N=O)[C@]1(C)Cl | 18 |
| C[C@@H]1[C@@H]2ON=C2[C@]1(C)Cl | 36 |

| isomer | energy |
|---|---|
| CC(C=N)N(C)C=O | 0 |
| CC1C=NOCN1C | 43 |
| C=N[C@@H](C)[C@@H](C)N=O | 58 |
| C/C(=C/N=O)N(C)C | 59 |
| C=[N+](C)[C-](C)/C=N\O | 72 |
| CC1[C]NOCN1C | 77 |

| isomer | energy |
|---|---|
| N/C(Br)=C1/C(O)COC1(F)F | 0 |
| COC(F)(F)/C(C=O)=C(\N)Br | 8 |
| N/C(Br)=C\C(F)(F)OCC=O | 12 |

| isomer | energy |
|---|---|
| CCO/C(C=O)=C/O | 0 |
| O/C=C1/OCCC1O | 1 |
| CCOC1=COC1O | 30 |
| CC[OH+]/C(=[C-]/O)C=O | 74 |

| isomer | energy |
|---|---|
| O=Cn1cnc(F)n1 | 0 |
| O=Cn1ncnc1F | 4 |
| N=C=N/C(F)=N/C=O | 15 |
| O=CC1(F)N=CN=N1 | 41 |
| O=CN1NC#[N+][C-]1F | 58 |

| isomer | energy |
|---|---|
| C=NC(C)(F)CO | 0 |
| CC(F)/C=N/CO | 4 |
| C/C(CF)=N/CO | 5 |
| C=C(F)CNCO | 9 |
| CC1(F)CN1CO | 16 |